Computed activation energies (electronic energies, gas phase; closed-shell steps only; from a machine-learned potential, ±0.04 eV)

Reactions of N=C/C=C/c1ccc(C(F)(F)F)cc1
  C#N.C=Cc1ccc(C(F)(F)F)cc1   barrier 4.58 eV